Isomers by computed energy, kJ/mol (gas phase, electronic energies; best shapes found; machine-learned potential, ±3 kJ/mol)

isomer,energy
N#CC(O)(F)C1=CCNC1,0
C=NCC(=C)C(O)(F)C#N,57
C=NC/C=C/C(O)(F)C#N,57